Lowest calculated barriers found (gas phase, no zero-point energy; products apart; closed-shell steps only)

reaction, barrier, reaction energy (kcal/mol)
C/N=C(\C=O)C/C(N)=C/F>>CN[C@@]1(C=O)CC(=N)[C@H]1F  31.8 ± 2.1  5.9 ± 0.7
C/N=C(\C=O)C/C(N)=C/F>>C=N[C@@]1(C=O)C[C@@]1(N)CF  54.9 ± 0.7  7.6 ± 0.7
C/N=C(\C=O)C/C(N)=C/F>>C/N=C1/CC(N)(CF)C1=O  63.6 ± 2.1  0.1 ± 0.7
C=C1CCOCC1(C)O>>CC(=O)C1(C)CCOC1  65.2 ± 0.4  -10.0 ± 0.4
C=C1CCOCC1(C)O>>C=C1CCOC=C1C.O  71.6 ± 0.4  5.2 ± 0.4
C=C1CCOCC1(C)O>>C=C1CCOCC1=C.O  72.4 ± 0.4  15.2 ± 0.4
C=C1CCOCC1(C)O>>C=CC(=C)C(C)(O)CO  78.2 ± 0.4  11.5 ± 0.4
C=C1CCOCC1(C)O>>C.C=C1CCOCC1=O  85.0 ± 0.4  10.6 ± 0.4
C=C1CCOCC1(C)O>>C=CCCOCC(C)=O  90.5 ± 0.4  10.5 ± 0.4
C=C1CCOCC1(C)O>>C=C(CC=O)C(C)(C)O  95.1 ± 2.0  1.6 ± 0.4
C=C1CCOCC1(C)O>>C=C(CCOC)C(C)=O  96.9 ± 0.4  6.8 ± 0.4